Easiest reactions found, calculated (gas phase, electronic energies; reactants and products apart; machine-learned potential)

CC(C)=C=C(N)C[SiH2]N(C)F

| product | barrier (kcal/mol) | reaction energy (kcal/mol) | kind |
|---|---|---|---|
| CC(C)=C=C(N)CN(C)[SiH2]F | 27.1 ± 2.1 | -88.0 ± 0.8 |  |
| CN[SiH](F)CC(N)=C=C(C)C | 28.4 ± 2.1 | -105.2 ± 0.8 |  |
| C/N=[SiH]/CC(N)=C=C(C)C.F | 61.8 ± 2.1 | -16.7 ± 0.8 | loss of hydrogen fluoride |
| C.CC#CC(=N)C[SiH2]N(C)F | 80.7 ± 0.8 | 14.8 ± 0.8 | loss of methane |

C=CSF.CCN(O)C=N

| product | barrier (kcal/mol) | reaction energy (kcal/mol) | kind |
|---|---|---|---|
| CCN([O-])/C=[NH+]\CC=S.F | 13.3 ± 0.8 | -16.1 ± 0.7 |  |
| CC/N=C/NC(CO)SF | 51.7 ± 2.1 | -55.0 ± 0.8 |  |

C[C@]1(C(=S)Br)O[C@H]1C#N

| product | barrier (kcal/mol) | reaction energy (kcal/mol) | kind |
|---|---|---|---|
| CC(/[O+]=C\C#N)=C(\[S-])Br | 39.3 ± 2.1 | 23.4 ± 2.1 | ring opening |
| C=C(C(=S)Br)C(O)C#N | 63.4 ± 0.7 | -11.3 ± 0.6 |  |
| C#C/N=[S+]\C(Br)=C(/C)[O-] | 84.6 ± 0.6 | 40.5 ± 0.6 |  |

NN1[C@@H](F)C(=C=O)[C@H]1N=O

| product | barrier (kcal/mol) | reaction energy (kcal/mol) | kind |
|---|---|---|---|
| N=NC(F)C(=C=O)/C=N/O | 31.8 ± 0.7 | -27.0 ± 0.7 |  |
| NN1C2=NOC(=O)[C@@H]2[C@@H]1F | 43.3 ± 0.8 | -29.6 ± 0.7 |  |
| NN1C2=C(C(=O)ON2)C1F | 43.6 ± 0.7 | -15.6 ± 0.7 |  |
| NN1/C(=N/O)C(=C=O)C1F | 63.6 ± 0.7 | -24.4 ± 0.7 | [1,3] hydrogen shift |

O=C=Cc1cooc1=O

| product | barrier (kcal/mol) | reaction energy (kcal/mol) | kind |
|---|---|---|---|
| O=CC1=CC(=O)OC1=O | 15.9 ± 2.0 | -71.5 ± 0.4 | [3,5] sigmatropic shift |
| O=C=CC1(C=O)OC1=O | 19.5 ± 2.0 | -25.0 ± 0.4 | [1,3] shift of a group |

NCCC/N=C(\CO)CBr

| product | barrier (kcal/mol) | reaction energy (kcal/mol) | kind |
|---|---|---|---|
| C=CN.C=NC(CO)CBr | 50.4 ± 0.7 | 21.7 ± 0.7 |  |
| Br.C=C(CO)/N=C/CCN | 62.2 ± 0.7 | 14.9 ± 0.7 | loss of hydrogen bromide |
| N/C=C/CNC(CO)CBr | 67.0 ± 0.7 | 1.4 ± 0.7 |  |
| C=CC/N=C(\CO)CBr.N | 69.5 ± 0.7 | 15.4 ± 0.7 | loss of ammonia |
| C=C(CBr)/N=C/CCN.O | 71.5 ± 0.7 | 6.4 ± 0.7 | loss of water |